Computed reactions, easiest found (electronic energies, gas phase; reactants and products apart; closed-shell steps only; from a machine-learned potential)

reaction, barrier, reaction energy (kcal/mol)
C#CC(N)(C#N)COC(C)=O>>C#CC(=N)COC(C)=O.[C-]#[NH+]  54.5 ± 0.8  32.8 ± 0.8
C#CC(N)(C#N)COC(C)=O>>C#CC(N)(C#N)CO.C=C=O  77.7 ± 0.8  38.0 ± 0.8
C#CC(N)(C#N)COC(C)=O>>C=C1NC1(C#N)COC(C)=O  92.8 ± 0.8  2.5 ± 0.8
CC1(C)C(=O)C1CCO>>CC(C)=C(O)/C=C/CO  40.5 ± 0.4  -13.1 ± 0.4
CC1(C)C(=O)C1CCO>>C=C(C)/C(O)=C\CCO  44.5 ± 0.4  -9.8 ± 0.4
CC1(C)C(=O)C1CCO>>C=CC1C(=O)C1(C)C.O  73.0 ± 0.4  13.0 ± 0.4
CC1(C)C(=O)C1CCO>>C=O.CC1C(=O)C1(C)C  94.5 ± 0.4  20.4 ± 0.4
C#CC1=C([C]NC)C1>>C#CC#CC(=C)NC  32.4 ± 0.6  -48.5 ± 0.6
C#CC1=C([C]NC)C1>>C#CC(C)=C=C=NC  39.1 ± 0.6  -41.1 ± 0.6
C#CC1=C([C]NC)C1>>C#CC1CC1=C=NC  45.4 ± 0.6  -32.5 ± 0.6
C#CC1=C([C]NC)C1>>C=C=C1CC1=C=NC  48.5 ± 0.6  -26.5 ± 0.6
C#CC1=C([C]NC)C1>>C[N+]1=CC#CCC=[C-]1  99.3 ± 0.6  -5.0 ± 0.6
C/C=C(\N)C(=S)NO>>CC/C(N)=C(/[S-])[NH+]=O  28.2 ± 0.6  11.8 ± 0.6
C/C=C(\N)C(=S)NO>>CCC(=[NH2+])/C([S-])=N/O  31.4 ± 0.6  -0.3 ± 0.6
C/C=C(\N)C(=S)NO>>C/C=C(N)/C(S)=N\O  39.1 ± 0.6  8.1 ± 0.6
C/C=C(\N)C(=S)NO>>C/C=C(\N)C(S)N=O  55.6 ± 0.6  24.7 ± 0.6
C/C=C(\N)C(=S)NO>>C[C@H]1C(=N)[C@]1(S)NO  58.3 ± 0.6  41.4 ± 0.6
CCC(C)=O.CCC(N)CBr>>CC[C@H](CBr)N[C@](C)(O)CC  33.3 ± 0.8  -6.2 ± 0.8
CCC(C)=O.CCC(N)CBr>>CC[C@H](N)[C@H](Br)[C@@](C)(O)CC  80.5 ± 0.8  -7.3 ± 0.8
CCC(C)/C(C)=C\N=N>>C/C=C(\C)CN=N.C=C  61.9 ± 0.6  31.1 ± 0.6
CCC(C)/C(C)=C\N=N>>CCC(C)C(C)=C=NN  69.8 ± 0.6  11.0 ± 0.6